Lowest calculated barriers found (gas phase, no zero-point energy; reactants and products apart; closed-shell steps only; from a machine-learned potential)

From COP(=O)(CS)OC
  C=S.COP(O)OC   barrier 49.5 ± 0.6 kcal/mol, energy change 47.9 ± 0.6 kcal/mol
  COP(O)(=CS)OC   barrier 60.6 ± 0.6 kcal/mol, energy change 34.5 ± 0.6 kcal/mol
  CO.CO/[P+]([O-])=C/S   barrier 71.0 ± 0.6 kcal/mol, energy change 70.0 ± 0.6 kcal/mol
  COP1(O)(CS)CO1   barrier 71.2 ± 0.6 kcal/mol, energy change 46.9 ± 0.6 kcal/mol
  COP(=O)(O)CSC   barrier 76.5 ± 0.6 kcal/mol, energy change -13.2 ± 0.6 kcal/mol
  COCP(=O)(S)OC   barrier 82.0 ± 0.6 kcal/mol, energy change 21.7 ± 0.6 kcal/mol

---

From C=C(C)C(O)(SN)C(=C)NN
  C=C(C)C(=O)C(=C)NN.NS   barrier 46.5 ± 0.8 kcal/mol, energy change 11.2 ± 0.8 kcal/mol
  C[C@@]12CC[C@]1(NN)[C@@]2(O)SN   barrier 53.7 ± 0.8 kcal/mol, energy change 15.6 ± 0.8 kcal/mol
  C=C1NNC(C)(C)C1(O)SN   barrier 58.9 ± 0.8 kcal/mol, energy change -14.4 ± 0.8 kcal/mol
  C=C(NN)C(=O)SN.C=CC   barrier 93.3 ± 0.9 kcal/mol, energy change 6.4 ± 0.8 kcal/mol

---

From NC1COCC[SiH2]1
  C=C[SiH2]C(N)CO   barrier 72.2 ± 0.5 kcal/mol, energy change 9.8 ± 0.5 kcal/mol
  C1=C[SiH2]CCO1.N   barrier 73.7 ± 0.5 kcal/mol, energy change 5.0 ± 0.5 kcal/mol
  C=C(N)[SiH2]CCO   barrier 74.0 ± 0.5 kcal/mol, energy change 3.4 ± 0.5 kcal/mol
  CC(N)[SiH2]CC=O   barrier 89.0 ± 2.1 kcal/mol, energy change -2.5 ± 0.5 kcal/mol
  COCC[SiH2]C=N   barrier 96.5 ± 0.5 kcal/mol, energy change 17.3 ± 0.5 kcal/mol

---

From C=C(C)CC1C(=C)C=C1C
  C=C1[C@@H]2C[C@@]3(C)C[C@]2(C)[C@@H]13   barrier 42.9 ± 2.0 kcal/mol, energy change -1.5 ± 0.4 kcal/mol
  C=C(C)C[C@@H]1C(=C)[C@@H]2C[C@H]12   barrier 71.8 ± 2.0 kcal/mol, energy change 10.2 ± 0.4 kcal/mol

---

From CB(C)CN(C)C
  C[BH-](C)C=[N+](C)C   barrier 18.3 ± 0.5 kcal/mol, energy change 16.9 ± 0.5 kcal/mol
  C.CB1CN(C)C1   barrier 55.4 ± 0.5 kcal/mol, energy change 26.4 ± 0.5 kcal/mol

---

From C=C(C)O[C@@H](N)[C@@H](C)O
  CC(C)=O.CC(O)C=N   barrier 37.5 ± 0.6 kcal/mol, energy change 4.2 ± 0.6 kcal/mol
  CC(=O)C[C@@H](N)[C@@H](C)O   barrier 39.5 ± 0.6 kcal/mol, energy change -13.5 ± 0.6 kcal/mol
  C/C(O)=C/N.CC(C)=O   barrier 43.8 ± 0.6 kcal/mol, energy change 2.5 ± 0.6 kcal/mol
  C=C(C)O.CC(O)C=N   barrier 48.2 ± 0.7 kcal/mol, energy change 15.2 ± 0.6 kcal/mol
  C=CC(N)OC(=C)C.O   barrier 81.1 ± 0.6 kcal/mol, energy change 20.7 ± 0.6 kcal/mol

---

From CC1C/C(=N\C#N)C1(C)C
  CC1C=C(N=C=N)C1(C)C   barrier 59.2 ± 0.7 kcal/mol, energy change 13.5 ± 0.7 kcal/mol

---

From O=C1OC(O)C=C1O
  O=C/C=C(/O)C(=O)O   barrier 53.6 ± 0.3 kcal/mol, energy change -1.4 ± 0.3 kcal/mol
  O=C=C(O)CC(=O)O   barrier 65.4 ± 0.3 kcal/mol, energy change 17.7 ± 0.3 kcal/mol
  O=CCC(=O)C(=O)O   barrier 68.3 ± 0.4 kcal/mol, energy change 2.5 ± 0.3 kcal/mol
  O=C1O[C@@H]2O[C@@H]2[C@H]1O   barrier 84.6 ± 0.3 kcal/mol, energy change 25.4 ± 0.3 kcal/mol

---

From C[C@@]1(N)C[C@H](Cl)C[C@@H]1O
  C[C@@]1(N)CC=C[C@@H]1O.Cl   barrier 56.2 ± 0.7 kcal/mol, energy change 16.7 ± 0.6 kcal/mol
  C[C@@]1(N)C=CC[C@@H]1O.Cl   barrier 60.4 ± 0.6 kcal/mol, energy change 16.8 ± 0.6 kcal/mol
  CC1=C[C@H](Cl)C[C@@H]1O.N   barrier 65.7 ± 0.7 kcal/mol, energy change 12.8 ± 0.6 kcal/mol
  C=C1C[C@H](Cl)C[C@@H]1O.N   barrier 70.7 ± 0.6 kcal/mol, energy change 17.7 ± 0.6 kcal/mol
  C[C@@H](Cl)C[C@@](C)(N)C=O   barrier 87.2 ± 0.6 kcal/mol, energy change 7.3 ± 0.6 kcal/mol
  C[C@@H](N)C[C@H](Cl)CC=O   barrier 90.3 ± 0.6 kcal/mol, energy change 8.8 ± 0.6 kcal/mol
  CC(=N)[C@@H](O)C[C@H](C)Cl   barrier 99.2 ± 0.7 kcal/mol, energy change 5.3 ± 0.6 kcal/mol
  CC(=N)CC(Cl)CCO   barrier 99.4 ± 0.6 kcal/mol, energy change 11.6 ± 0.6 kcal/mol

---

From C=C(C)[C@@]1(C)C2=C(C)N[C@H]21
  C=C(C)C(C)(C#CC)C=N   barrier 14.4 ± 0.7 kcal/mol, energy change -52.4 ± 0.7 kcal/mol
  C.C=C(C)C1=C=C(C)N=C1   barrier 67.7 ± 0.7 kcal/mol, energy change -6.6 ± 2.1 kcal/mol

---

From C[SiH2]C(C)Cl.O=CCC#CF
  C[C@@H](Cl)[Si@@H](C)/C(=C\F)CC=O   barrier 30.7 ± 0.8 kcal/mol, energy change -65.0 ± 0.8 kcal/mol
  C[C@@H](Cl)[Si@H](C)/C(=C\F)CC=O   barrier 38.8 ± 0.8 kcal/mol, energy change -62.6 ± 0.8 kcal/mol

---

From CC1=C(N)C(=O)N1O
  C/C(=N\O)C(N)=C=O   barrier 14.8 ± 0.6 kcal/mol, energy change -3.7 ± 0.6 kcal/mol
  CC1=NC1(N)C(=O)O   barrier 28.8 ± 0.7 kcal/mol, energy change -37.6 ± 0.6 kcal/mol
  CC1C(N)=C([O-])[N+]1=O   barrier 62.0 ± 0.6 kcal/mol, energy change 8.0 ± 0.6 kcal/mol
  CC1(N=O)C(N)=C1O   barrier 65.0 ± 0.6 kcal/mol, energy change 46.2 ± 0.6 kcal/mol
  C=C1C(N)=C(O)N1O   barrier 87.2 ± 0.6 kcal/mol, energy change 22.3 ± 0.6 kcal/mol